Calculated reaction energies (electronic energies, gas phase; products apart; closed-shell steps only; machine-learned potential, ±0.8 kcal/mol)

reactant: C=[C:1]=C1C(C)CN(S)N1C[SH:2]
product: C=[CH:1]C1=[N+](C[S-:2])N(S)CC1C
bonds: broken S2–H3; formed C1–H3
reaction energy: -1.5 kcal/mol

reactant: C=C=C1C(C)CN([SH:1])[N:2]1CS
product: C=C=C1C(C)CN([S-:1])[NH+:2]1CS
bonds: broken S1–H3; formed N2–H3
reaction energy: 23.6 kcal/mol

reactant: C=C=C1C(C)CN(S)[N:1]1C[SH:2]
product: C=C=C1C(C)CN(S)[NH+:1]1C[S-:2]
bonds: broken S2–H3; formed N1–H3
reaction energy: 26.4 kcal/mol

reactant: SCN1N(S)C[CH:3]([CH3:4])[C:2]1=C=[CH2:1]
product: SCN(N(S)C[CH:3]=[CH2:4])[C:2]#C[CH3:1]
bonds: broken C2–C3, C4–H5; formed C1–H5
reaction energy: 25.1 kcal/mol

reactant: C=C=C1C(C)CN(S)[N:1]1[CH2:2][SH:3]
product: C=C=C1C(C)CN(S)[NH:1]1.[CH2:2]=[S:3]
bonds: broken N1–C2, S3–H4; formed N1–H4
reaction energy: 27.1 kcal/mol

---

reactant: CC[CH2:1][CH:2](CCC=S)[F:3]
product: CC/[CH:1]=[CH:2]/CCC=S.[FH:3]
bonds: broken C1–H4, C2–F3; formed F3–H4
reaction energy: 15.2 kcal/mol

reactant: CCC[CH:1]([F:2])[CH2:3]CC=S
product: CCC/[CH:1]=[CH:3]/CC=S.[FH:2]
bonds: broken C1–F2, C3–H4; formed F2–H4
reaction energy: 15.3 kcal/mol

reactant: CCCC(F)C[CH2:1]C=[S:2]
product: CCCC(F)C/[CH:1]=C/[SH:2]
bonds: broken C1–H3; formed S2–H3
reaction energy: 1.3 kcal/mol

reactant: CCCC(F)[CH2:1][CH2:2][CH:3]=S
product: CCCC(F)[CH:1]=[CH2:2].S=[CH2:3]
bonds: broken C1–H4, C2–C3; formed C3–H4
reaction energy: 30.6 kcal/mol

---

reactant: CC(C)(C)[CH2:3][S:2][CH2:1]c1scc[cH:4]1
product: C1=C[CH2:4]C(=[CH2:1])S1.CC(C)(C)[CH:3]=[S:2]
bonds: broken C1–S2, C3–H5; formed C4–H5
reaction energy: 41.4 kcal/mol

reactant: CC(C)(C)CSC[c:1]1[cH:2]cc[s:3]1
product: CC(C)(C)CSC[CH:1]=[C:2]=CC=[S:3]
bonds: broken C1–S3, C2–H4; formed C1–H4
reaction energy: 48.6 kcal/mol